Calculated reaction path (electronic energies, gas phase; ±0.6 kcal/mol)

CN1CCC(O)(Cl)N1 → CN1CCC(=O)N1.Cl (loss of hydrogen chloride)

Reactant (Å):
C -2.074 -0.250 0.304
N -1.006 0.709 0.026
C 0.017 0.682 1.089
C 1.036 -0.342 0.611
C 1.027 -0.052 -0.881
O 1.468 -1.039 -1.733
Cl 2.150 1.428 -1.151
N -0.323 0.262 -1.170
H -2.749 -0.276 -0.546
H -1.701 -1.264 0.484
H -2.624 0.095 1.177
H -0.447 0.429 2.038
H 0.480 1.665 1.170
H 0.678 -1.361 0.746
H 2.023 -0.236 1.049
H 2.426 -1.084 -1.668
H -0.404 0.967 -1.887

Transition state (Å), 6.6 kcal/mol above it:
C -2.137 -0.194 0.290
N -1.007 0.701 0.029
C 0.030 0.628 1.096
C 1.008 -0.451 0.636
C 0.880 -0.276 -0.848
O 1.539 -0.894 -1.809
Cl 2.625 1.515 -0.923
N -0.303 0.217 -1.103
H -2.801 -0.187 -0.571
H -1.828 -1.224 0.493
H -2.679 0.201 1.145
H -0.452 0.423 2.046
H 0.548 1.582 1.129
H 0.682 -1.467 0.877
H 2.023 -0.293 0.973
H 2.428 -0.472 -1.778
H -0.582 0.524 -2.022

Product (Å), at -13.7 kcal/mol:
C -2.135 -0.588 0.389
N -1.371 0.609 0.030
C -0.284 0.865 1.004
C 0.919 0.070 0.499
C 0.661 0.057 -0.996
O 1.456 -0.151 -1.903
Cl 4.246 -0.525 -0.789
N -0.645 0.350 -1.161
H -2.844 -0.803 -0.406
H -1.501 -1.468 0.543
H -2.691 -0.376 1.300
H -0.620 0.590 1.999
H -0.061 1.931 0.985
H 0.949 -0.957 0.863
H 1.877 0.530 0.714
H 3.077 -0.386 -1.365
H -1.057 0.586 -2.047

Bond lengths, start to saddle to product (Å; atoms in order): C5-Cl7 1.88, 2.50, 3.64; O6-H16 0.96, 0.98, 1.72; Cl7-H16 2.58, 2.17, 1.31


N/C=C/C(=O)CCS → NC1CC(=O)CCS1

Reactant (Å):
N 2.305 1.900 -0.613
C 1.217 1.196 -0.186
C 0.027 1.148 -0.820
C -1.120 0.385 -0.356
O -2.100 0.237 -1.074
C -1.135 -0.269 1.017
C -1.164 -1.787 0.889
S 0.384 -2.505 0.270
H 3.203 1.651 -0.245
H 2.305 2.246 -1.556
H 1.370 0.670 0.746
H -0.106 1.645 -1.774
H -2.062 0.058 1.491
H -0.305 0.040 1.648
H -1.985 -2.093 0.247
H -1.307 -2.246 1.865
H 0.311 -1.992 -0.963

Transition state (Å), 42.6 kcal/mol above it:
N 2.365 1.130 -0.694
C 1.210 0.846 -0.138
C 0.020 0.680 -0.926
C -1.293 0.654 -0.206
O -2.280 1.164 -0.693
C -1.322 -0.174 1.052
C -0.951 -1.654 0.801
S 0.685 -1.976 0.063
H 3.210 1.130 -0.151
H 2.449 1.173 -1.695
H 1.211 0.738 0.935
H 0.001 1.222 -1.867
H -2.330 -0.105 1.461
H -0.629 0.235 1.790
H -1.713 -2.106 0.165
H -0.992 -2.160 1.764
H 0.197 -0.511 -1.076

Product (Å), at -8.5 kcal/mol:
N 2.332 0.509 -0.978
C 1.152 0.381 -0.159
C -0.085 0.729 -0.965
C -1.371 0.739 -0.163
O -2.344 1.343 -0.551
C -1.385 -0.051 1.127
C -0.738 -1.421 0.969
S 1.028 -1.321 0.538
H 3.170 0.354 -0.435
H 2.320 -0.181 -1.719
H 1.258 1.073 0.675
H 0.038 1.710 -1.424
H -2.421 -0.145 1.447
H -0.848 0.525 1.887
H -1.262 -1.996 0.207
H -0.798 -1.971 1.905
H -0.205 0.003 -1.775

Changing bonds at start, saddle and product (Å; atoms numbered as listed): S8-H17 1.34, 1.92, 2.94; C2-S8 3.82, 2.88, 1.84; C3-H17 3.16, 1.21, 1.09